Isomers by computed energy, kcal/mol (gas phase, no zero-point energy; best shapes found; machine-learned potential, ±0.7 kcal/mol)

isomer,energy
CC([SiH2]N)=C1CCCC1,0.0
C=C(CCC)C(=C)[SiH2]N,14.8
C=C(CCC)C1(C)N[SiH2]1,42.9

---

isomer,energy
C[SiH2]C1=NCC[C@@H](O)[C@]1(N)Br,0.0
C[SiH2]/C(=N/CCC=O)C(N)Br,17.7
C[SiH2][C@]12NCC[C@@H](O)[C@@]1(Br)N2,20.9